Easiest reactions found, calculated (gas phase, electronic energies; reactants and products apart; closed-shell steps only)

COC(=O)C(C)(N)/N=C/CBr

| product | barrier (kJ/mol) | reaction energy (kJ/mol) | kind |
|---|---|---|---|
| C=C(/N=C/CBr)C(=O)OC.N | 291 ± 3 | +75 ± 3 | loss of ammonia |
| C=O.CC(N)(C=O)/N=C/CBr | 332 ± 3 | +139 ± 3 | loss of formaldehyde |

* * *

CCC(=O)C(=O)C#CNNC

| product | barrier (kJ/mol) | reaction energy (kJ/mol) | kind |
|---|---|---|---|
| C=N.CCC(=O)C(=O)C=C=N | 137 ± 3 | -94 ± 3 |  |
| CCC(=O)C(O)=C=C=NNC | 198 ± 3 | +4 ± 3 | [1,5] hydrogen shift |
| CC=C=O.CNNC=C=C=O | 243 ± 3 | +58 ± 3 |  |
| C/C=C(\[O-])C(=O)C=C=[NH+]NC | 245 ± 3 | +172 ± 9 | [1,4] hydrogen shift |

* * *

C[Si]1(SCS)CCOC1

| product | barrier (kJ/mol) | reaction energy (kJ/mol) | kind |
|---|---|---|---|
| C=S.C[Si]1(S)CCOC1 | 180 ± 3 | +94 ± 3 |  |
| C[SiH]1CCOC1.S=CS | 293 ± 3 | +169 ± 3 |  |
| C=C[Si](C)(CO)SCS | 304 ± 3 | +36 ± 3 |  |
| COC/C=[Si](\C)SCS | 398 ± 3 | +174 ± 3 |  |

* * *

CC(=O)NN.CC12NC1=C2F

| product | barrier (kJ/mol) | reaction energy (kJ/mol) | kind |
|---|---|---|---|
| CC(=O)N(N)C1NC(C)=C1F | 46 ± 3 | -289 ± 3 |  |
| C=C(NN)O[C@@]1(F)[C@H]2N[C@]21C | 132 ± 3 | -88 ± 3 | addition |
| CC(=O)N1C2=C(F)C21C.NN | 169 ± 3 | +36 ± 3 |  |

* * *

BCC1(Br)NS1.CC(=C=N)C#N

| product | barrier (kJ/mol) | reaction energy (kJ/mol) | kind |
|---|---|---|---|
| BCC1(Br)S[NH+]1C(=N)[C-](C)C#N | 49 ± 4 | +21 ± 4 | addition |
| Br[BH2-]CC1=N[SH+]1.CC(C#N)C#N | 184 ± 4 | -50 ± 4 |  |
| B/C=C1/NS1.Br.CC(C#N)C#N | 187 ± 4 | -2 ± 4 | loss of hydrogen bromide |
| CC(=C=N)C(=N)BCC1(Br)NS1 | 203 ± 4 | -75 ± 4 | addition |

* * *

FC1NCSC1=S

| product | barrier (kJ/mol) | reaction energy (kJ/mol) | kind |
|---|---|---|---|
| C=NC(F)C(=S)S | 174 ± 2 | +78 ± 2 |  |
| F.S=C1C=NCS1 | 175 ± 2 | +9 ± 2 | loss of hydrogen fluoride |
| C=[NH+]C(F)C(=S)[S-] | 180 ± 2 | +146 ± 2 | ring opening |
| FC1=C(S)SCN1 | 300 ± 2 | +56 ± 2 | [1,3] hydrogen shift |
| FC(C=S)NC=S | 314 ± 2 | +56 ± 2 |  |
| FC(=C=S)NCS | 328 ± 2 | +163 ± 2 |  |
| F/C=N\CSC=S | 366 ± 9 | +69 ± 2 |  |

* * *

C=CCC(C)/N=C\CC

| product | barrier (kJ/mol) | reaction energy (kJ/mol) | kind |
|---|---|---|---|
| C=CCC(CC)/N=C/C | 134 ± 3 | -14 ± 3 | [3,3] sigmatropic shift |
| C/C=C/N1CCCC1C | 246 ± 3 | -53 ± 3 |  |
| C=C/N=C\CC.C=CC | 260 ± 3 | +96 ± 3 | loss of propene |
| C/C=C\N=C/C.C=CC | 368 ± 3 | +84 ± 3 | loss of propene |
| CC/C=N\C1CCCC1 | 449 ± 3 | -59 ± 3 |  |

* * *

OC1(SSS)NNCO1

| product | barrier (kJ/mol) | reaction energy (kJ/mol) | kind |
|---|---|---|---|
| NNCOC(=O)SSS | 162 ± 3 | -32 ± 3 |  |
| O=C(NNCO)SSS | 187 ± 3 | -35 ± 3 |  |
| O.SSSC1=NNCO1 | 231 ± 3 | +52 ± 3 | loss of water |